[R]CC(=S)CCO ([1,3] hydrogen shift): computed barriers for 5 substituents R (electronic energies, gas phase; closed-shell steps only; lowest routes found; from a machine-learned potential, ±0.6 kcal/mol)

R = acetamido: CC(=O)NCC(=S)CCO → CC(=O)N/C=C(/S)CCO

barrier, kcal/mol
COC(=O)CC(=S)CCO → COC(=O)/C=C(/S)CCO: 50.9
COCC(=S)CCO → CO/C=C(/S)CCO: 56.4
OCCC(=S)CBr → OCC/C(S)=C\Br: 56.7
CC(=O)NCC(=S)CCO → CC(=O)N/C=C(/S)CCO: 57.7
CC(=S)CCO → C=C(S)CCO: 62.5